[R]c1cccc(CCl)c1 ([1,5] shift of a group): computed barriers against R (gas phase, electronic energies; closed-shell steps only; lowest routes found; from a machine-learned potential)

R = ethyl: CCc1cccc(CCl)c1 → C=C1C=CC(Cl)C(CC)=C1

barrier, reaction energy (kJ/mol)
trimethylsilyl: 281 ± 4, 103 ± 4
ethyl: 285 ± 9, 103 ± 3
methoxy: 289 ± 9, 100 ± 3
difluoromethyl: 293 ± 3, 103 ± 3
methylthio: 293 ± 3, 103 ± 3
H: 296 ± 2, 109 ± 2
acetyl: 297 ± 3, 107 ± 3
mercapto: 299 ± 3, 99 ± 3
carboxy: 301 ± 3, 110 ± 3
trifluoromethoxy: 303 ± 4, 107 ± 4
bromo: 304 ± 3, 108 ± 3
chloro: 304 ± 3, 108 ± 3
trifluoromethyl: 305 ± 4, 113 ± 4
fluoro: 306 ± 3, 109 ± 3